Calculated reaction energies (electronic energies, gas phase; reactants and products apart; machine-learned potential, ±2 kJ/mol)

reactant: CC(=N)C1(Cl)CS1
product: CC(=N)C(=S)CCl
reaction energy: -5 kJ/mol

reactant: CC(=N)C1(Cl)CS1
product: CC(=N)/C(Cl)=C\S
reaction energy: -8 kJ/mol

reactant: CC(=N)C1(Cl)CS1
product: CC(=N)[C-]1C[S+]1Cl
reaction energy: 150 kJ/mol

reactant: CC(=N)C1(Cl)CS1
product: CC1=NC1(Cl)CS
reaction energy: 79 kJ/mol

reactant: CC(=N)C1(Cl)CS1
product: C=C(N)C1(Cl)CS1
reaction energy: 20 kJ/mol

reactant: CC(=N)C1(Cl)CS1
product: C/N=C/C1(Cl)CS1
reaction energy: 39 kJ/mol

reactant: FB(F)F.SCC1CC1
product: F.FB(F)SCC1CC1
reaction energy: 74 kJ/mol

reactant: FB(F)F.SCC1CC1
product: FB(F)S.FCC1CC1
reaction energy: 153 kJ/mol

reactant: FB(F)F.SCC1CC1
product: F.FB(F)C(S)C1CC1
reaction energy: 132 kJ/mol

reactant: CCN=[N+]=[N-]
product: CC=N.N#N
reaction energy: -217 kJ/mol

reactant: CCN=[N+]=[N-]
product: C=NC.N#N
reaction energy: -177 kJ/mol

reactant: CCN=[N+]=[N-]
product: C=C.[N-]=[N+]=N
reaction energy: 89 kJ/mol

reactant: CCN=[N+]=[N-]
product: C/C=N/N=N
reaction energy: 40 kJ/mol

reactant: C1=CCC=C1.CN=[N+]=[N-]
product: CN1N=N[C@H]2CC=C[C@H]21
reaction energy: -110 kJ/mol

reactant: C1=CCC=C1.CN=[N+]=[N-]
product: C/N=[N+]1/[N-][C@H]2C=C[C@@H]1C2
reaction energy: 56 kJ/mol

reactant: C1=CCC=C1.CN=[N+]=[N-]
product: CN[N+](=[N-])C1C=CC=C1
reaction energy: 81 kJ/mol

reactant: C1=CCC=C1.CN=[N+]=[N-]
product: C/N=[N+](/[NH-])C1C=CC=C1
reaction energy: 59 kJ/mol